Computed barriers and reaction energies (gas phase, no zero-point energy; relative to separate molecules; products apart, ions in contact; closed-shell steps only)

C(=[CH2:3])[OH:4].COC1=C[C:1](=[O:2])C=CC1=O>>COC1=C[C:1]([OH:2])([CH2:3]C=[O:4])C=CC1=O
broken O4–H5; formed C1–C3, O2–H5
ΔE = -15.1 ± 0.5 kcal/mol, barrier 17.6 ± 0.6 kcal/mol

C(=[CH2:3])[OH:4].CO[C:2]1=[CH:1]C(=O)C=CC1=O>>CO[C@@H:2]1C(=O)C=CC(=O)[C@H:1]1[CH2:3]C=[O:4]
broken O4–H5; formed C1–C3, C2–H5
ΔE = -23.2 ± 0.5 kcal/mol, barrier 31.7 ± 0.5 kcal/mol

---

CO[c:2]1ccc(C2=CC(=O)C=CC2=O)c[cH:1]1.[O+](=[O:3])[O-:4]>>CO[C@:2]12C=CC(C3=CC(=O)C=CC3=O)=C[C@H:1]1[O:3]O[O:4]2
formed C1–O3, C2–O4
ΔE = -25.5 ± 0.8 kcal/mol, barrier 12.6 ± 0.8 kcal/mol

COc1cc[c:1](C2=CC(=O)C=CC2=O)[cH:2]c1.[O+](=[O:3])[O-:4]>>COC1=C[C@H:2]2[C@@:1](C3=CC(=O)C=CC3=O)(C=C1)[O:4]O[O:3]2
formed C1–O4, C2–O3
ΔE = -22.8 ± 0.8 kcal/mol, barrier 16.0 ± 0.8 kcal/mol

COc1ccc(C2=CC(=O)C=CC2=O)[cH:1]c1.[O+](=[O:2])[O-:3]>>COc1ccc(C2=CC(=O)C=CC2=O)[c:1]([O:2]O[OH:3])c1
broken C1–H4; formed C1–O2, H4–O3
ΔE = -43.4 ± 0.8 kcal/mol, barrier 33.7 ± 2.2 kcal/mol

---

CCC[N:1]([OH:2])[CH2:3]SC>>CCC/[N:1]=[CH:3]/SC.[OH2:2]
broken N1–O2, C3–H4; formed O2–H4
ΔE = -27.9 ± 0.6 kcal/mol, barrier 59.3 ± 0.6 kcal/mol

CC[CH2:1][N:2](CSC)[OH:3]>>CC/[CH:1]=[N:2]\CSC.[OH2:3]
broken C1–H4, N2–O3; formed O3–H4
ΔE = -20.4 ± 0.6 kcal/mol, barrier 62.8 ± 0.6 kcal/mol

CCC[N:1]([OH:2])[CH2:3]SC>>CCC/[N:1]=[CH:3]\SC.[OH2:2]
broken N1–O2, C3–H4; formed O2–H4
ΔE = -26.1 ± 0.6 kcal/mol, barrier 64.2 ± 0.6 kcal/mol

CCC[N:1](O)C[S:2][CH3:3]>>CCC[N+:1](O)(C[S-:2])[CH3:3]
broken S2–C3; formed N1–C3
ΔE = 14.6 ± 0.6 kcal/mol, barrier 72.7 ± 0.6 kcal/mol

---

CCC(C#N)([NH2:1])/[C:2](C)=[CH:3]\F>>CC[C@]1(C#N)[NH:1][C@:2]1(C)[CH2:3]F
broken N1–H4; formed N1–C2, C3–H4
ΔE = 3.7 ± 0.7 kcal/mol, barrier 81.5 ± 0.7 kcal/mol

CC[C:1](N)(C#[N:2])/[C:3](=C\F)[CH3:4]>>CC[C:1](N)=C=[NH:2].FC=[C:3]=[CH2:4]
broken C1–C3, C4–H5; formed N2–H5
ΔE = 67.0 ± 0.7 kcal/mol, barrier 83.2 ± 0.7 kcal/mol

C/[C:2](C(N)(C#N)C[CH3:1])=[CH:3]/F>>C[C@:2]1([CH2:3]F)[C@](N)(C#N)C[CH2:1]1
broken C1–H4; formed C1–C2, C3–H4
ΔE = -3.5 ± 0.7 kcal/mol, barrier 107.0 ± 0.7 kcal/mol

---

N[NH2:2].O=C1C=CC(=O)C(C#[CH:1])=C1>>O=C1C=CC([O-])=CC1=C=[CH2:1].[NH2+]=[NH:2]
broken N2–H3; formed C1–H3
ΔE = 31.1 ± 2.2 kcal/mol, barrier 38.9 ± 2.2 kcal/mol

C#C[C:2]1=[CH:1]C(=O)C=CC1=O.N[NH2:3]>>C#C[C:2]1([NH:3]N)C(=O)C=CC(=O)[CH2:1]1
broken N3–H4; formed C1–H4, C2–N3
ΔE = -13.8 ± 0.8 kcal/mol, barrier 41.3 ± 0.9 kcal/mol

---

O=[C:1]([F:2])[SiH:3]1CCCS1>>C1CS[SiH:3]([F:2])C1.[O+]#[C-:1]
broken C1–F2, C1–Si3; formed F2–Si3
ΔE = -32.7 ± 0.6 kcal/mol, barrier 14.4 ± 0.6 kcal/mol

O=[C:1]([F:2])[SiH:3]1CCCS1>>O=[C:1]=[Si:3]1CCCS1.[FH:2]
broken C1–F2, Si3–H4; formed F2–H4
ΔE = 34.2 ± 0.6 kcal/mol, barrier 50.8 ± 0.6 kcal/mol

FC(=[O:1])[SiH:2]1CCCS1>>F/C([OH:1])=[Si:2]1\CCCS1
broken Si2–H3; formed O1–H3
ΔE = 43.5 ± 0.6 kcal/mol, barrier 67.1 ± 0.6 kcal/mol

O=C(F)[SiH]1C[CH2:1][CH2:2][S:3]1>>O=C(F)[SiH](C[CH:1]=[CH2:2])[SH:3]
broken C1–H4, C2–S3; formed S3–H4
ΔE = 15.8 ± 0.6 kcal/mol, barrier 70.8 ± 0.6 kcal/mol

---

O=C(Cl)/[N:2]=C/N=[CH2:1]>>O=C(Cl)[N:2]1C=N[CH2:1]1
formed C1–N2
ΔE = 4.1 ± 0.5 kcal/mol, barrier 31.3 ± 0.5 kcal/mol

---

CC/[N:1]=[C:2](/C[OH:3])C(C)OC>>CC[NH:1][C@@:2]1([C@@H](C)OC)C[O:3]1
broken O3–H4; formed N1–H4, C2–O3
ΔE = 15.1 ± 0.7 kcal/mol, barrier 42.4 ± 0.7 kcal/mol

CC/[N:1]=C(\C(C)OC)[CH2:2]O>>CC[NH:1]/C(C(C)OC)=[CH:2]/O
broken C2–H3; formed N1–H3
ΔE = 3.5 ± 0.7 kcal/mol, barrier 65.7 ± 0.7 kcal/mol

COC(C)/C(=N\[CH2:1]C)[CH2:2][OH:3]>>COC(C)C(/N=[CH:1]/C)=[CH2:2].[OH2:3]
broken C1–H4, C2–O3; formed O3–H4
ΔE = 9.2 ± 0.7 kcal/mol, barrier 96.2 ± 0.7 kcal/mol

CC/N=[C:1](\C(C)OC)[CH2:2][OH:3]>>CC/N=[CH:1]\C(C)OC.[CH2:2]=[O:3]
broken C1–C2, O3–H4; formed C1–H4
ΔE = 25.7 ± 0.7 kcal/mol, barrier 102.2 ± 0.7 kcal/mol